Loss of acetylene: 10 computed examples (gas phase, no zero-point energy; products apart; closed-shell steps only)

(reaction energy, barrier; kcal/mol)
C=COC(=O)SC1=C(Cl)C1 | C#C.O=C(O)SC1=C(Cl)C1 | 29.5 ± 0.7 | 60.3 ± 0.7
C#CC(O)OCC | C#C.CCOC=O | -1.2 ± 0.3 | 61.7 ± 0.3
C=CO/C(C)=C(\C)N=O | C#C.CC(=O)C(C)N=O | 28.3 ± 0.6 | 62.8 ± 0.7
C=CCC(=C)[SiH](S)C=N | C#C.C=C(C)[SiH](S)C=N | 37.8 ± 0.6 | 70.8 ± 0.6
C=CCC(=S)N(C)C=O | C#C.C=C(S)N(C)C=O | 49.6 ± 0.6 | 71.2 ± 0.6
C=C[C@H](/C=C/C)[C@@H](C)OC | C#C.CC/C=C/C(C)OC | 37.7 ± 0.4 | 73.8 ± 0.4
C=CCC(=O)C1CC1 | C#C.C=C(O)C1CC1 | 50.3 ± 0.3 | 73.8 ± 0.3
C=CNC(=O)C(C)C | C#C.CC(C)C(=N)O | 48.5 ± 0.6 | 74.1 ± 0.6
C=CC(/N=C\F)C(C)C | C#C.CC(C)/C=N\CF | 45.9 ± 0.6 | 76.7 ± 0.7
C#CC(=O)C1CC1 | C#C.O=C=C1CC1 | 40.8 ± 0.3 | 92.0 ± 0.3